Isomers, calculated energies in kcal/mol (electronic energies, gas phase; best shapes found)

CC1=CO[C@@H](C)[C@@H](C)[C@@H]1C < C/C=C/C(C)C(C)(C)C=O < C/C=C\C(C)OC=C(C)C
0.0, 8.3 ± 0.4, 23.7 ± 0.4

CC1=CCC(=O)CC1Cl < CC1=CC=C(O)C1(C)Cl < C/C=C(C)\C=C/C(=O)Cl < CC(=O)/C=C\C(C)=C/Cl < C/C(=C/C=C=O)C(C)Cl < C[C@@H](Cl)[C@@]1(C)C=CC1=O < C/C(Cl)=C(C)/C=C\C=O < C[C@@]1(/C=C\C=O)C[C@@H]1Cl
0.0, 11.2 ± 0.6, 16.1 ± 0.6, 21.4 ± 0.6, 22.0 ± 0.6, 24.2 ± 0.7, 24.4 ± 0.6, 35.3 ± 0.6

[O-]C1=CC2=S3#[N+]C23O1 < O=C=C=C1SNC1=O < N=C1OC(=C=O)C1=S < [O-]C#CC1=S2#[N+]C12O < O=C=C=C=[S+]/N=C/[O-]
0.0, 5.6 ± 0.6, 14.1 ± 0.6, 17.6 ± 0.6, 42.1 ± 2.1

O/N=C1/C=CCC12CC=CO2 < C=CC/C(=N/O)c1ccco1 < C[C@@H]1C[C@]1(N=O)c1ccco1 < C=CC/C(N=O)=C1/CC=CO1
0.0, 0.2 ± 0.8, 19.3 ± 0.8, 26.6 ± 0.8

CC(C)C(=C=O)[SiH2]N < C[C@@H]1CC(=O)[C@@H]1[SiH2]N < CC(C)C#CO[SiH2]N < C[C@@H]1C[C@@]1(C=O)[SiH2]N
0.0, 5.3 ± 0.6, 10.5 ± 0.6, 11.8 ± 0.6

C1CON=C(C2CC2)C1 < C=CC/C(=N\O)C1CC1 < C=C/C=C(/CC=C)NO < C[C@@H]1C[C@@]1(N=O)C1CC1
0.0, 9.0 ± 0.6, 14.5 ± 0.6, 27.8 ± 0.6